Loss of ethanol, calculated (electronic energies, gas phase; products apart; closed-shell steps only)

(barrier, reaction energy; kJ/mol)
BC(/C=C(/C)P)OCC | B/C=C/C(C)=P.CCO | 187 ± 3 | 17 ± 3
CCOC(F)(COC)NS | CCO.COC/C(F)=N/S | 264 ± 3 | 69 ± 3
CC[C@@H](NO)[C@H](C)O | CC(O)C=N.CCO | 396 ± 2 | -60 ± 2
CCOC(F)(COC)NS | CCO.COC/C(F)=N\S | 241 ± 3 | 78 ± 3
CCO[C@@H]1CCCC[C@H]1S | CCO.SC1=CCCCC1 | 309 ± 3 | 69 ± 3
CCOC(F)(COC)NS | CCO.CO/C=C(/F)NS | 301 ± 3 | 122 ± 3
CC[C@@H](C)N(O)[C@@H](O)Cl | C/C=N/C(O)Cl.CCO | 396 ± 9 | -47 ± 3
OCCC1CCN=N1 | C1=NN=CC1.CCO | 343 ± 2 | 77 ± 2
CCOC(O)CBr | CCO.O/C=C/Br | 306 ± 2 | 111 ± 2
CCOCCCN | C=CCN.CCO | 299 ± 2 | 70 ± 2